Addition, calculated barrier and reaction energy (gas phase, electronic energies; relative to separate molecules; closed-shell steps only; from a machine-learned potential, ±4 kJ/mol)

(barrier, reaction energy; kJ/mol)
C=C=Cc1nc[nH]n1.OC(O)=S → O=C(O)SC/C=C/c1nc[nH]n1: 109, -180
CC(Br)=C=N.OC(O)=C1CO1 → C[C@@](Br)(C#N)[C@@]1(C(O)O)CO1: 114, -280
C/C=C(\O)PC.N=C/C(O)=C/F → CC[C@@](O)(PC)[C@H](F)C(=O)C=N: 115, -97
NCC/N=N/N.[C-]#[N+]C(=S)OC → COC(=S)/N=C/NCC/N=N/N: 118, -176
CC(O)C1OO1.FCSN=S → CC(OSNSCF)C1OO1: 158, -85
COCC(C)S.COCN=C=O → COC/N=C(/O)SC(C)COC: 171, -15
CSC1(O)CC1.ClC1=C2CC2=CO1 → CSC1(OC2(Cl)OCC3=C2C3)CC1: 183, -60
CS/C(Cl)=C/O.C[C@@]1(O)N[C@@H]1F → CS[C@@H](Cl)[C@H](O)N1[C@H](F)[C@]1(C)O: 194, -75
C/C=C/CC#N.CC1(P)NCS1 → C[C@@H](CCC#N)N1CS[C@]1(C)P: 198, -86
CC1(C)CC1P.OCOC#CBr → C[C@@]1(C/C(=C\Br)OCO)C[C@@H]1P: 233, -218
CC(=O)NC=S.Cc1csc(N)c1 → CC1=CSC(=N)[C@@H]1O[C@@H](C)NC=S: 252, 50
C=C(C)NCl.CB(O)C(C)Cl → CB(OC[C@@H](C)NCl)[C@H](C)Cl: 257, -29
CS/C(Cl)=C/O.C[C@@]1(O)N[C@@H]1F → CS[C@](Cl)(CO)N1[C@H](F)[C@]1(C)O: 265, -43
C#CCONC.O=C(O)OCS → CNOC=C=COC(O)OCS: 268, 56
COCC(C)S.COCN=C=O → COCNC(=O)CC(S)COC: 316, -81